Computed activation energies (electronic energies, gas phase; relative to separate molecules; closed-shell steps only; from a machine-learned potential)

reactant: C=CNC#CC(N)(Cl)N=O
product: C=CNC#CC(=N)N=O.Cl
barrier: 105 ± 3 kJ/mol

reactant: C=CNC#CC(N)(Cl)N=O
product: C=CN=C=C1N(O)C1(N)Cl
barrier: 200 ± 3 kJ/mol

reactant: C=CNC#CC(N)(Cl)N=O
product: NC(Cl)(N=O)C1=CN=CC1
barrier: 306 ± 3 kJ/mol

reactant: C=CNC#CC(N)(Cl)N=O
product: C=CNC#CC(Cl)NN=O
barrier: 333 ± 9 kJ/mol

---

reactant: C1SN2CSB1C2
product: C=[B-]1C[N+](=S)CS1
barrier: 115 ± 9 kJ/mol

---

reactant: C=N/C(C)=C\Cl.N/C=C(\O)PCl
product: CC1=NC[C@@H](N)[C@](O)(PCl)[C@@H]1Cl
barrier: 135 ± 4 kJ/mol

reactant: C=N/C(C)=C\Cl.N/C=C(\O)PCl
product: C=N[C@@](C)(CCl)[C@@](O)(C=N)PCl
barrier: 170 ± 4 kJ/mol

---

reactant: CC[C@@H]1CC[C@](O)(F)[C@@]1(C)O
product: CC[C@@H]1CCC(=O)[C@@]1(C)O.F
barrier: 188 ± 3 kJ/mol

reactant: CC[C@@H]1CC[C@](O)(F)[C@@]1(C)O
product: CCC1=C(C)C(O)(F)CC1.O
barrier: 288 ± 3 kJ/mol

reactant: CC[C@@H]1CC[C@](O)(F)[C@@]1(C)O
product: CCC(CC)C(C)(O)C(=O)F
barrier: 348 ± 3 kJ/mol

reactant: CC[C@@H]1CC[C@](O)(F)[C@@]1(C)O
product: CCCCCC(O)(F)C(C)=O
barrier: 354 ± 3 kJ/mol

reactant: CC[C@@H]1CC[C@](O)(F)[C@@]1(C)O
product: C.CC[C@@H]1CC[C@](O)(F)C1=O
barrier: 406 ± 3 kJ/mol

reactant: CC[C@@H]1CC[C@](O)(F)[C@@]1(C)O
product: CC[C@@]1(C)CC[C@](O)(F)[C@@H]1O
barrier: 554 ± 9 kJ/mol

---

reactant: CCP(F)/C([SiH3])=C(/C)OC
product: C=C.COC(C)/C([SiH3])=P/F
barrier: 225 ± 3 kJ/mol

reactant: CCP(F)/C([SiH3])=C(/C)OC
product: C=C=C([SiH3])P(F)CC.CO
barrier: 320 ± 3 kJ/mol

---

reactant: C[C@H]1[C@H](C)CC[C@@H]1[SiH3]
product: C/C=C(\[SiH3])CCCC
barrier: 380 ± 9 kJ/mol

---

reactant: C[C@@H]1CC=N[C@@](N)(O)C1=O
product: C[C@@H]1CC=N[C@]1(O)C(N)=O
barrier: 149 ± 3 kJ/mol

reactant: C[C@@H]1CC=N[C@@](N)(O)C1=O
product: CC1CC=NC(=O)C1=O.N
barrier: 151 ± 3 kJ/mol

reactant: C[C@@H]1CC=N[C@@](N)(O)C1=O
product: CC1C=CN=C(O)C1=O.N
barrier: 176 ± 3 kJ/mol

reactant: C[C@@H]1CC=N[C@@](N)(O)C1=O
product: CC1C=CN=C(N)C1=O.O
barrier: 183 ± 3 kJ/mol

reactant: C[C@@H]1CC=N[C@@](N)(O)C1=O
product: CC(CC=N)C(=O)C(N)=O
barrier: 197 ± 3 kJ/mol

reactant: C[C@@H]1CC=N[C@@](N)(O)C1=O
product: C[C@@H]1CC=N[C@@]2(N)O[C@@]12O
barrier: 211 ± 3 kJ/mol

reactant: C[C@@H]1CC=N[C@@](N)(O)C1=O
product: CC1CC=NC(=N)C1=O.O
barrier: 234 ± 3 kJ/mol

reactant: C[C@@H]1CC=N[C@@](N)(O)C1=O
product: CC(CC=N)C(=O)C(=N)O
barrier: 240 ± 3 kJ/mol

---

reactant: Cl[C@@H]1C[C@]2(Br)CCN12
product: C=C(Br)CC/N=C\Cl
barrier: 143 ± 9 kJ/mol

reactant: Cl[C@@H]1C[C@]2(Br)CCN12
product: BrC1=NCC1.C=CCl
barrier: 227 ± 9 kJ/mol

---

reactant: C=COC(=S)SCC
product: C=C.C=COC(=S)S
barrier: 213 ± 2 kJ/mol

reactant: C=COC(=S)SCC
product: C=CSCC.O=C=S
barrier: 252 ± 2 kJ/mol

reactant: C=COC(=S)SCC
product: C=COCC.S=C=S
barrier: 305 ± 2 kJ/mol

reactant: C=COC(=S)SCC
product: C[C@@H]1OC(=S)S[C@@H]1C
barrier: 375 ± 2 kJ/mol

---

reactant: B/C(Cl)=N/C.CC(Br)N(C)C
product: C[N+]#C[BH-](Cl)CN(C)C(C)Br.[H][H]
barrier: 92 ± 3 kJ/mol

---

reactant: C=NC(O)(O)Cl.COC1BC1
product: C/[O+]=C/C[BH2-]/C=N/C(O)(O)Cl
barrier: 13 ± 3 kJ/mol

---

reactant: CCC=C=N
product: N=CC1CC1
barrier: 267 ± 8 kJ/mol

reactant: CCC=C=N
product: C#CN.C=C
barrier: 272 ± 2 kJ/mol

reactant: CCC=C=N
product: CCCC#N
barrier: 275 ± 1 kJ/mol

reactant: CCC=C=N
product: C/C=C\C#N.[H][H]
barrier: 284 ± 2 kJ/mol

reactant: CCC=C=N
product: C/C=C\C=N
barrier: 308 ± 2 kJ/mol

reactant: CCC=C=N
product: C.C=CC#N
barrier: 343 ± 1 kJ/mol

reactant: CCC=C=N
product: CCC#CN
barrier: 357 ± 1 kJ/mol